Calculated reaction energies (electronic energies, gas phase; products apart; closed-shell steps only; from a machine-learned potential, ±0.8 kcal/mol)

[SiH3]c1ccc(OC([CH3:1])=[O:2])cc1>>[SiH3]c1ccc(OC(=[CH2:1])[OH:2])cc1
broken C1-H3; formed O2-H3
reaction energy +25 kcal/mol

CC(=O)Oc1cc[c:2]([SiH3:3])[cH:1]c1>>CC(=O)OC1=C[C@@H:1]2[C@H:2](C=C1)[SiH2:3]2
broken Si3-H4; formed C1-Si3, C2-H4
reaction energy +39 kcal/mol

---

Fc1ccc(NC([CH3:1])=[O:2])cc1>>Fc1ccc(NC(=[CH2:1])[OH:2])cc1
broken C1-H3; formed O2-H3
reaction energy +25 kcal/mol

O=[C:2]([NH:1]c1ccc(F)cc1)[CH3:3]>>O=[C:2]=[N:1]c1ccc(F)cc1.[CH4:3]
broken N1-H4, C2-C3; formed C3-H4
reaction energy +16 kcal/mol

C[C:3]([NH:2]c1ccc(F)c[cH:1]1)=[O:4]>>C[C@@H:3]1[N:2]=C2C=CC(F)=C[C@H:1]2[O:4]1
broken N2-H5; formed C1-O4, C3-H5
reaction energy +42 kcal/mol

---

Nc1ccc(S(=O)([CH3:1])=[O:2])cc1>>Nc1ccc(S(=O)(=[CH2:1])[OH:2])cc1
broken C1-H3; formed O2-H3
reaction energy +49 kcal/mol

CS(=O)(=O)c1ccc([NH2:2])[cH:1]c1>>CS(=O)(=O)C1=C[CH2:1]C(=[NH:2])C=C1
broken N2-H3; formed C1-H3
reaction energy +29 kcal/mol